Calculated reactions (gas phase, no zero-point energy)

O=C(Cl)C(=O)OC[C:1]12[CH2:2][N:3]1[O:4]2 → O=C(Cl)C(=O)OC[C:1]([N:3]=[CH2:2])=[O:4] (rearrangement): broken C1–C2, N3–O4; barrier 12.0 ± 2.1 kcal/mol

O=C(Cl)C(=O)OC[C:1]12[CH2:2][N:3]1[O:4]2 → O=C(Cl)C(=O)OC[C:1](=[CH2:2])[N:3]=[O:4] (rearrangement): broken C1–O4, C2–N3; barrier 30.2 ± 2.2 kcal/mol

O=[C:1]([Cl:2])[C:3](=O)OCC12CN1O2 → O=[C:3](OCC12CN1O2)[Cl:2].[O+]#[C-:1] (loss of carbon monoxide): broken C1–Cl2, C1–C3; formed Cl2–C3; barrier 43.2 ± 0.8 kcal/mol